Computed reactions and their energies (gas phase, no zero-point energy; reactants and products apart; closed-shell steps only; from a machine-learned potential, ±3 kJ/mol)

reactant: N#C[C:1](C#N)=N[C@:2]1(O)[C@@H]2S[C@@H:3]21
product: N#C[C:1]1(C#N)N=[C:2](O)[C@@H]2S[C@@H:3]21
bonds: broken C2-C3; formed C1-C3
reaction energy: -228 kJ/mol

reactant: N#CC(C#N)=[N:1][C@@:2]1([OH:3])[C@H]2S[C@H]21
product: N#CC(C#N)=[NH:1].S1[C@H]2[C@@H]1[C:2]2=[O:3]
bonds: broken N1-C2, O3-H4; formed N1-H4
reaction energy: 76 kJ/mol

reactant: C[C:2]#CNCS.F[C@@H]1[C@H]2C[C@@H:1]12
product: C[C@H:2]([C]NCS)[C@@:1]12C[C@@H]1[C@H]2F
bonds: broken C1-H3; formed C1-C2, H3-C2
reaction energy: -27 kJ/mol

reactant: CN1N=CC/C(=[CH:1]/C)[CH:2]1[S:3][CH3:4]
product: CN1N=CCC([CH2:1]C)=[CH:2]1.[S:3]=[CH2:4]
bonds: broken C2-S3, C4-H5; formed C1-H5
reaction energy: 91 kJ/mol

reactant: CSC1/C(=C\[CH3:1])CC=N[N:2]1C
product: CSC1[C-](C=[CH2:1])CC=N[NH+:2]1C
bonds: broken C1-H3; formed N2-H3
reaction energy: 234 kJ/mol

reactant: C/C=C1/CC=N[N:1](C)C1[S:2][CH3:3]
product: C/C=C1/CC=N[N+:1](C)([CH3:3])C1[S-:2]
bonds: broken S2-C3; formed N1-C3
reaction energy: 99 kJ/mol

reactant: C1CC([OH:3])=[CH:4]O1.FC1C[N:1]1[CH2:2]Cl
product: C1CC(=[O:3])[CH2:4]O1.FC1C[NH+:1]1[CH-:2]Cl
bonds: broken C2-H5, O3-H6; formed N1-H6, H5-C4
reaction energy: 195 kJ/mol

reactant: FC1CN1[CH2:1]Cl.O[C:2]1=[CH:3]OCC1
product: O[C@@H:2]1CCO[C@H:3]1[C@@H:1](Cl)N1C[C@H]1F
bonds: broken C1-H4; formed C1-C3, H4-C2
reaction energy: -108 kJ/mol

reactant: C1CC([OH:2])=[CH:3]O1.FC1CN1[CH2:1]Cl
product: F[C@@H]1CN1[C@H:1](Cl)[C@@H:3]1OCC[C-]1[OH2+:2]
bonds: broken C1-H4; formed C1-C3, H4-O2
reaction energy: 209 kJ/mol

reactant: FC1N(CCl)[CH2:1]1.O[C:2]1=C[O:3]CC1
product: O[C@@:2]1([C@@H:1]2[C@@H](F)N2CCl)[CH-][OH+:3]CC1
bonds: broken C1-H4; formed C1-C2, H4-O3
reaction energy: 210 kJ/mol